Calculated reactions (electronic energies, gas phase; relative to separate molecules; machine-learned potential)

product, barrier (eV)

Reactions of BrCC1C=NO1.C=NC1C=N1
BrCC1=CN(CNC2C=N2)O1	1.40 ± 0.03

---

Reactions of CBN(C)/C(Cl)=C\Br
C[BH-](Cl)[N+](C)=C=CBr	1.58 ± 0.02
C=C(Cl)N(C)B(C)Br	2.86 ± 0.02
C[N+]1=C(Cl)CC[BH-]1Br	3.04 ± 0.09